Loss of hydrogen: 12 computed examples (gas phase, no zero-point energy; products apart; closed-shell steps only; ±0.5 kcal/mol)

barrier, reaction energy in kcal/mol
CC(S)=C1CC1 → C=C(S)C1=CC1.[H][H]: 83, 49
CN(C)SCCN → CN(C)S/C=C\N.[H][H]: 100, 26
NC1=CCOC1 → N=C1C=COC1.[H][H]: 91, 24
C[SiH2]CBr → C/[SiH]=C/Br.[H][H]: 91, 57
C[SiH2]CBr → C=[SiH]CBr.[H][H]: 92, 59
C/C=C(\C)CF → C=C/C(C)=C/F.[H][H]: 89, 33
NCC1=CNC1 → NCC1=CN=C1.[H][H]: 87, 61
COCC(CN)CN → COCC(C=N)CN.[H][H]: 108, 30
O=C(Cl)C1CC=CP1 → O=C(Cl)C1C=CC=P1.[H][H]: 50, 29
OCc1ccon1 → O=Cc1ccon1.[H][H]: 94, 24
[BH3-]NC(C)=[N+](C)C → B/N=C(\C)N(C)C.[H][H]: 47, 12
NC1=CCOC1 → Nc1ccoc1.[H][H]: 56, 18